Lowest calculated barriers found (electronic energies, gas phase; products apart; closed-shell steps only)

reactant: CCN(NC)C(C)C
product: C=N.CCNC(C)C
barrier: 65.0 ± 0.6 kcal/mol
reaction energy: -3.2 ± 0.6 kcal/mol

reactant: CCN(NC)C(C)C
product: CCN=C(C)C.CN
barrier: 74.9 ± 0.6 kcal/mol
reaction energy: -9.6 ± 0.6 kcal/mol

reactant: COC(O)(CC1CC1)C1CC1
product: CO.O=C(CC1CC1)C1CC1
barrier: 41.8 ± 0.4 kcal/mol
reaction energy: 8.0 ± 0.5 kcal/mol

reactant: COC(O)(CC1CC1)C1CC1
product: CO.O/C(=C/C1CC1)C1CC1
barrier: 69.1 ± 0.4 kcal/mol
reaction energy: 22.3 ± 0.5 kcal/mol

reactant: COC(O)(CC1CC1)C1CC1
product: C1CC1.COC(=O)CC1CC1
barrier: 78.6 ± 0.5 kcal/mol
reaction energy: -0.8 ± 0.4 kcal/mol

reactant: COC(C)(O)c1ccc(N)cc1
product: CC(=O)c1ccc(N)cc1.CO
barrier: 44.2 ± 0.8 kcal/mol
reaction energy: 7.4 ± 0.8 kcal/mol

reactant: COC(C)(O)c1ccc(N)cc1
product: COC(C)=O.Nc1ccccc1
barrier: 75.5 ± 0.9 kcal/mol
reaction energy: -1.6 ± 0.8 kcal/mol

reactant: COC(C)(O)c1ccc(N)cc1
product: COC(C)(O)C1=CCC(=N)C=C1
barrier: 83.9 ± 0.8 kcal/mol
reaction energy: 27.9 ± 0.8 kcal/mol

reactant: COC(C)(O)c1ccc(N)cc1
product: C.COC(=O)c1ccc(N)cc1
barrier: 86.7 ± 0.8 kcal/mol
reaction energy: -7.9 ± 0.8 kcal/mol

reactant: C#CC(=C)C(=N)Cl
product: C#CC(=C=N)CCl
barrier: 49.9 ± 0.5 kcal/mol
reaction energy: 12.2 ± 0.5 kcal/mol

reactant: C#CC(=C)C(=N)Cl
product: C#CC1=C(Cl)NC1
barrier: 55.5 ± 0.5 kcal/mol
reaction energy: 18.6 ± 0.5 kcal/mol

reactant: C#CC(=C)C(=N)Cl
product: C=C=C=C.N#CCl
barrier: 60.8 ± 0.5 kcal/mol
reaction energy: 31.0 ± 0.5 kcal/mol

reactant: C#CC(=C)C(=N)Cl
product: C#CC1(C)N=C1Cl
barrier: 71.1 ± 2.1 kcal/mol
reaction energy: 27.1 ± 0.5 kcal/mol

reactant: C#CC(=C)C(=N)Cl
product: C=C1N=C(Cl)C1=C
barrier: 85.8 ± 0.7 kcal/mol
reaction energy: -0.4 ± 0.5 kcal/mol

reactant: C#CC(=C)C(=N)Cl
product: C#CC(=C)/C=N\Cl
barrier: 92.8 ± 0.5 kcal/mol
reaction energy: 28.7 ± 0.5 kcal/mol

reactant: N=C(S)/C=C(\F)C=O
product: NC(=S)/C=C(\F)C=O
barrier: 27.6 ± 0.6 kcal/mol
reaction energy: -13.8 ± 0.6 kcal/mol

reactant: FC12[SH+][BH-]1C21CO1
product: FC(=[SH+])C1=[BH-]OC1
barrier: 10.0 ± 0.5 kcal/mol
reaction energy: -74.6 ± 0.6 kcal/mol

reactant: FC12[SH+][BH-]1C21CO1
product: FC12[BH-](S)C13C[O+]23
barrier: 28.0 ± 0.8 kcal/mol
reaction energy: 23.8 ± 0.7 kcal/mol